Computed reactant, transition state and product (gas phase, no zero-point energy; ±1.3 kcal/mol)

FC1CNOCO1 → NCC(F)OC=O

Start (Å)
F -1.39 -0.32 -1.25
C -1.19 -0.02 0.09
C -0.33 1.22 0.17
N 1.05 0.98 -0.22
O 1.53 -0.12 0.56
C 0.76 -1.26 0.31
O -0.58 -1.10 0.71
H -2.17 0.10 0.54
H -0.74 2.00 -0.48
H -0.33 1.59 1.20
H 1.07 0.66 -1.19
H 1.18 -2.05 0.92
H 0.80 -1.51 -0.75

Saddle point (Å), 57.0 kcal/mol above the start
F -1.22 -0.59 -1.24
C -1.09 -0.07 0.04
C -0.35 1.27 -0.08
N 0.81 1.26 -0.93
O 1.67 -0.43 1.43
C 0.87 -1.25 0.73
O -0.52 -1.01 0.87
H -2.10 0.08 0.42
H -1.07 1.98 -0.51
H -0.08 1.61 0.92
H 0.52 0.79 -1.79
H 1.03 -2.27 1.08
H 1.18 -1.21 -0.33

Product (Å), -44.9 kcal/mol from the start
F -1.67 -0.54 -0.94
C -0.88 -0.09 0.07
C -0.04 1.08 -0.41
N 0.80 0.80 -1.56
O 0.18 -0.42 2.51
C 0.37 -1.26 1.67
O -0.06 -1.21 0.40
H -1.50 0.16 0.93
H -0.73 1.89 -0.65
H 0.57 1.41 0.42
H 0.23 0.48 -2.33
H 0.94 -2.18 1.82
H 1.45 0.05 -1.34

Bond lengths, start to saddle to product (Å; atoms in order): N4-O5 1.43, 3.02, 4.29; C6-H13 1.09, 1.10, 3.46; N4-H13 2.56, 2.56, 1.01